Computed reactions, easiest found (gas phase, electronic energies; relative to separate molecules; from a machine-learned potential, ±2 kJ/mol)

Reactions of F[C@@]12CC[C@@H](NO1)[SiH2]2
- O=C(F)CCC1N[SiH2]1: Ea = 107 kJ/mol   ΔE = -201 kJ/mol
- F[C@H]1CC[C@H]2NO[Si@@H]12: Ea = 188 kJ/mol   ΔE = -107 kJ/mol
- F[C@@]12CC[C@@H](N[OH+]1)[SiH-]2: Ea = 255 kJ/mol   ΔE = 224 kJ/mol

* * *

Reactions of CC1=CN1N.CC1CCN1S
- C[C-]1C(SN2CCC2C)[NH+]1N: Ea = 77 kJ/mol   ΔE = -16 kJ/mol
- C[C@@H]1CCN1S[C@H]1[C@H](C)N1N: Ea = 114 kJ/mol   ΔE = -229 kJ/mol